Calculated reactions, lowest barriers found (gas phase, electronic energies; reactants and products apart; closed-shell steps only)

Reactions of CP/C=C(\C)O.Cl[C@@H]1[C@H]2CP[C@@H]12

| product | barrier (eV) | reaction energy (eV) |
|---|---|---|
| CPC[C@](C)(O)P1C[C@@H]2[C@@H](Cl)[C@@H]21 | 1.87 ± 0.04 | -0.79 ± 0.04 |

Reactions of C=C[C@@H](Br)C(C)(C)[C@@H](C)N

| product | barrier (eV) | reaction energy (eV) |
|---|---|---|
| C[C@H]1N[C@H](C)C(C)(C)[C@@H]1Br | 3.05 ± 0.03 | -0.71 ± 0.03 |
| C=CC(Br)C(C)(C)C=C.N | 3.21 ± 0.03 | 0.72 ± 0.03 |
| C.C=CC(Br)C(C)(C)C=N | 3.82 ± 0.09 | 0.65 ± 0.03 |

Reactions of CC1=C(N)N2CCC12

| product | barrier (eV) | reaction energy (eV) |
|---|---|---|
| CC1=CCCN=C1N | 1.20 ± 0.02 | -2.01 ± 0.03 |
| C=C.CC1=C(N)N=C1 | 2.17 ± 0.03 | 1.84 ± 0.02 |
| C=C[C@@H]1N=C(N)[C@H]1C | 2.25 ± 0.03 | -0.88 ± 0.02 |
| CC1=C([NH-])[NH+]2CCC12 | 2.66 ± 0.02 | 1.12 ± 0.02 |

Reactions of F[C@@]12C[C@H](Cl)C=C=C1S2

| product | barrier (eV) | reaction energy (eV) |
|---|---|---|
| F[C@@]12C[C@H](Cl)C=C1C2=S | 0.90 ± 0.09 | 0.02 ± 0.03 |
| C=C(F)SC#C/C=C\Cl | 1.59 ± 0.03 | -0.74 ± 0.03 |
| Cl.FC12C=CC=C=C1S2 | 2.08 ± 0.03 | 0.40 ± 0.03 |
| FC1=CC(Cl)C=C=C1S | 2.26 ± 0.03 | -0.61 ± 0.03 |
| FC1=C=CC(Cl)CC1=S | 2.89 ± 0.09 | -0.74 ± 0.03 |

Reactions of CC[C@@H]1O[SiH2][C@H](Cl)[C@@]1(F)S

| product | barrier (eV) | reaction energy (eV) |
|---|---|---|
| CCC(O[SiH2]F)/C(S)=C/Cl | 1.41 ± 0.03 | -1.51 ± 0.03 |
| CC[C@@H]1O[SiH2][C@H](Cl)C1=S.F | 2.18 ± 0.03 | 0.49 ± 0.03 |
| C/C=C/[C@](F)(S)[C@@H](Cl)[SiH2]O | 2.80 ± 0.03 | 0.17 ± 0.03 |
| CCC1O[SiH2]C(Cl)=C1F.S | 3.04 ± 0.03 | 0.75 ± 0.03 |
| CCC1=C(F)C(Cl)[SiH2]O1.S | 3.07 ± 0.03 | 0.88 ± 0.03 |
| CCC(O[SiH2]CCl)C(F)=S | 3.37 ± 0.03 | 0.44 ± 0.03 |

Reactions of S=C1C=CC(OCl)O1

| product | barrier (eV) | reaction energy (eV) |
|---|---|---|
| O=C(CC=C=S)OCl | 2.51 ± 0.02 | 0.13 ± 0.02 |
| O=C/C=C\C(=S)OCl | 3.02 ± 0.02 | 0.49 ± 0.02 |

Reactions of C=CCOC=N.ClC=C=C1CN1

| product | barrier (eV) | reaction energy (eV) |
|---|---|---|
| CC(COC=N)/C(=C\Cl)C1=NC1 | 0.96 ± 0.04 | -2.22 ± 0.04 |
| C=CCOC(N)/C(=C\Cl)C1=NC1 | 1.01 ± 0.04 | -1.48 ± 0.04 |

Reactions of CC(C)C(C)(C)N

| product | barrier (eV) | reaction energy (eV) |
|---|---|---|
| C=C(C)C(C)C.N | 3.12 ± 0.02 | 0.66 ± 0.02 |
| C.CC(=N)C(C)C | 3.63 ± 0.09 | 0.53 ± 0.02 |
| C=CC.C[C-](C)[NH3+] | 3.86 ± 0.02 | 3.88 ± 0.02 |
| C.C=CC(C)(C)N | 4.06 ± 0.09 | 0.88 ± 0.02 |
| CC(C)=N.CCC | 4.21 ± 0.02 | 0.64 ± 0.02 |